Computed activation energies (electronic energies, gas phase; relative to separate molecules)

{"reactant": "C1=C(c2cccs2)CC1.CN", "reactions_kcal_mol": [{"product": "CN[C@@H]1CC[C@H]1c1cccs1", "barrier": 44, "error": 1, "type": "addition"}, {"product": "CNC1C=C(C2=CCC2)SC1", "barrier": 62, "error": 1, "type": "addition"}]}
{"reactant": "C1=CCC1.CN", "reactions_kcal_mol": [{"product": "CNC1CCC1", "barrier": 47, "error": 1, "type": "addition"}, {"product": "NCC1CCC1", "barrier": 58, "error": 1, "type": "addition"}, {"product": "C[C@@H]1CC[C@@H]1N", "barrier": 76, "error": 1}, {"product": "CNC1=CCC1.[H][H]", "barrier": 81, "error": 1}]}
{"reactant": "BC.O=[N+]([O-])C1=CCC1", "reactions_kcal_mol": [{"product": "CB[C@@H]1CC[C@H]1[N+](=O)[O-]", "barrier": -1, "error": 1, "type": "addition"}]}
{"reactant": "BC.N#Cc1ccc(C2=CCC2)cc1", "reactions_kcal_mol": [{"product": "CBC1(c2ccc(C#N)cc2)CCC1", "barrier": -3, "error": 1, "type": "addition"}, {"product": "CBC1(c2ccc(C#N)cc2)C=CC1.[H][H]", "barrier": 36, "error": 1}, {"product": "CBC1C=C(C2=CCC2)CC=C1C#N", "barrier": 41, "error": 1, "type": "addition"}, {"product": "CB[C@]1(C2=CCC2)C=C[C@@H](C#N)C=C1", "barrier": 45, "error": 1, "type": "addition"}, {"product": "BCC1CC/C1=C1\\C=CC(C#N)=CC1", "barrier": 58, "error": 1, "type": "addition"}]}
{"reactant": "BC.CC(C)C1=CCC1", "reactions_kcal_mol": [{"product": "CB[C@@H]1CC[C@H]1C(C)C", "barrier": -6, "error": 1, "type": "addition"}, {"product": "C=CC(CBC)C(C)C", "barrier": 53, "error": 1}]}
{"reactant": "BC.OCC1=CCC1", "reactions_kcal_mol": [{"product": "CBC1(CO)CCC1", "barrier": -6, "error": 1, "type": "addition"}]}
{"reactant": "BC.C1=C(c2ccco2)CC1", "reactions_kcal_mol": [{"product": "CB[C@@H]1CC[C@H]1c1ccco1", "barrier": -5, "error": 1, "type": "addition"}, {"product": "CBC1(c2ccco2)CCC1", "barrier": -2, "error": 1, "type": "addition"}, {"product": "CBC1CC/C1=C1/CC=CO1", "barrier": 20, "error": 1, "type": "addition"}, {"product": "BCC1(C2=CCC2)C=CCO1", "barrier": 43, "error": 1, "type": "addition"}, {"product": "BCC1C=COC1=C1CCC1", "barrier": 43, "error": 2, "type": "addition"}, {"product": "CBC/C(=C\\C)c1ccco1", "barrier": 43, "error": 1}]}
{"reactant": "BC.N#CC1=CCC1", "reactions_kcal_mol": [{"product": "CBC1(C#N)CCC1", "barrier": -3, "error": 1, "type": "addition"}, {"product": "CB[C@@H]1CC[C@H]1C#N", "barrier": -1, "error": 1, "type": "addition"}, {"product": "B[C@@]1(C#N)CC[C@H]1C", "barrier": 12, "error": 1}, {"product": "CBC1CCC1=C=N", "barrier": 51, "error": 1, "type": "addition"}]}
{"reactant": "BC.NCC1=CCC1", "reactions_kcal_mol": [{"product": "CBC1(CN)CCC1", "barrier": -6, "error": 1, "type": "addition"}, {"product": "B[C@@H]1CC[C@@]1(C)CN", "barrier": 14, "error": 1}]}
{"reactant": "BC.FCC1=CCC1", "reactions_kcal_mol": [{"product": "CBC1(CF)CCC1", "barrier": -6, "error": 1, "type": "addition"}, {"product": "B[C@@H]1CC[C@@]1(C)CF", "barrier": 14, "error": 1}, {"product": "CBC/C(=C\\C)CF", "barrier": 43, "error": 1}]}
{"reactant": "BC.O=C(O)CC1=CCC1", "reactions_kcal_mol": [{"product": "C[BH-]1OC(=[OH+])CC12CCC2", "barrier": -5, "error": 1}]}
{"reactant": "BC.FC(F)(F)C1=CCC1", "reactions_kcal_mol": [{"product": "CBC1(C(F)(F)F)CCC1", "barrier": -3, "error": 1, "type": "addition"}, {"product": "CB/C(=C\\CC)C(F)(F)F", "barrier": 48, "error": 1}]}